Calculated barriers (electronic energies, gas phase)

CC(/C=N/P)(CF)CCl
- CC(/C=[NH+]/[PH-])(CF)CCl: activation energy 223 ± 3 kJ/mol  ([1,2] hydrogen shift)
- C/C(=C\Cl)CF.C=NP: activation energy 317 ± 9 kJ/mol
- C=C(CF)CCl.C=NP: activation energy 344 ± 9 kJ/mol